Lowest calculated barriers found (electronic energies, gas phase; reactants and products apart; closed-shell steps only)

C=NSC(C)C(C)=C=C(P)S
1. C/C=C(C)\C(CN=S)=C(/P)S; barrier 1.09 ± 0.04 eV   reaction energy +0.14 ± 0.09 eV  ([3,3] sigmatropic shift)
2. C=NSC(C)/C(C)=C\C(=P)S; barrier 1.91 ± 0.03 eV   reaction energy -0.52 ± 0.03 eV  ([1,3] hydrogen shift)
3. C=NSC(C)/C(C)=C\C(P)=S; barrier 1.97 ± 0.03 eV   reaction energy -0.55 ± 0.03 eV  ([1,3] hydrogen shift)
4. C=NSC(C)C(=C)C#CP.S; barrier 2.58 ± 0.04 eV   reaction energy +0.89 ± 0.03 eV  (loss of hydrogen sulfide)
5. C=NSC(C)C(C)=C=C=P.S; barrier 2.78 ± 0.09 eV   reaction energy +0.93 ± 0.03 eV  (loss of hydrogen sulfide)
6. C=NS[C@H](C)[C@@H](C)C1=C(S)P1; barrier 2.90 ± 0.03 eV   reaction energy -0.01 ± 0.03 eV

Cl/C(Br)=C1\OP1.S=C1CCS1
1. S=CCCSP1O/C1=C(\Cl)Br; barrier 1.52 ± 0.04 eV   reaction energy -1.29 ± 0.03 eV
2. Cl[C@](Br)(SC1=CCS1)[C@@H]1OP1; barrier 1.56 ± 0.03 eV   reaction energy -0.67 ± 0.03 eV  (addition)
3. S=C1CCS/C(=C(\Cl)Br)PO1; barrier 1.84 ± 0.03 eV   reaction energy -2.14 ± 0.03 eV

C=C(Cl)C/C(Cl)=C/C
1. C[C@H]1C[C@]2(Cl)C[C@]12Cl; barrier 2.62 ± 0.09 eV   reaction energy +0.59 ± 0.02 eV
2. C=C[C@]1(Cl)C[C@@]1(C)Cl; barrier 2.67 ± 0.02 eV   reaction energy +0.55 ± 0.02 eV
3. C=C[C@]1(Cl)C[C@]1(C)Cl; barrier 2.77 ± 0.02 eV   reaction energy +0.47 ± 0.02 eV
4. C=C(Cl)C=C=CC.Cl; barrier 3.00 ± 0.02 eV   reaction energy +1.25 ± 0.02 eV  (loss of hydrogen chloride)
5. C=C=C/C(Cl)=C/C.Cl; barrier 3.14 ± 0.02 eV   reaction energy +1.23 ± 0.02 eV  (loss of hydrogen chloride)
6. C#CC/C(Cl)=C/C.Cl; barrier 3.16 ± 0.02 eV   reaction energy +1.36 ± 0.02 eV  (loss of hydrogen chloride)
7. C=C(C)Cl.CC#CCl; barrier 3.33 ± 0.02 eV   reaction energy +1.87 ± 0.02 eV
8. C#CCl.C=C(Cl)CC; barrier 3.46 ± 0.02 eV   reaction energy +2.10 ± 0.02 eV

C=C1OC1C(=O)ON
1. NOC(=O)C1CC1=O; barrier 1.29 ± 0.09 eV   reaction energy -0.58 ± 0.02 eV  ([1,3] shift of a group)
2. C=C(C=O)C(=O)ON; barrier 3.05 ± 0.09 eV   reaction energy -1.38 ± 0.02 eV
3. C=C1O/C1=C(/O)ON; barrier 3.26 ± 0.02 eV   reaction energy +1.64 ± 0.02 eV  ([1,3] hydrogen shift)
4. C#CC(O)C(=O)ON; barrier 3.30 ± 0.02 eV   reaction energy -0.17 ± 0.02 eV
5. NOC(=O)[C@]12C[C@H]1O2; barrier 4.04 ± 0.02 eV   reaction energy +1.01 ± 0.02 eV

CCC1=C(F)C2CN(C1)O2
1. C=NC/C(CC)=C(/F)C=O; barrier 1.35 ± 0.09 eV   reaction energy -1.58 ± 0.03 eV

CCCOC/C(C)=N/CC
1. CCCO/C=C(\C)NCC; barrier 2.77 ± 0.03 eV   reaction energy +0.14 ± 0.03 eV  ([1,3] hydrogen shift)
2. C=CC.CC/N=C(\C)CO; barrier 3.12 ± 0.03 eV   reaction energy +0.52 ± 0.03 eV  (loss of propene)
3. C.C=NC(=C)COCCC; barrier 3.52 ± 0.03 eV   reaction energy +1.03 ± 0.03 eV  (loss of methane)
4. C=C(C)/N=C/C.CCCO; barrier 3.90 ± 0.03 eV   reaction energy +0.50 ± 0.03 eV

CO[C@H]1C[C@@H](C#N)C(C)=C1C
1. C=C=C(C)C(CCC#N)OC; barrier 4.91 ± 0.03 eV   reaction energy +1.34 ± 0.03 eV

C/C=C(/Br)C=O.N=C1CO1
1. C/C=C(/Br)C1NC(=O)CO1; barrier 0.60 ± 0.03 eV   reaction energy -2.53 ± 0.03 eV
2. C[C@H]1NC(=O)C[C@@]1(Br)C=O; barrier 1.02 ± 0.03 eV   reaction energy -3.39 ± 0.03 eV